Isomers by computed energy, kJ/mol (electronic energies, gas phase; best shapes found; ±1.8 kJ/mol)

N=C(CN)CF  0
NC/C(N)=C\F  19
NCC1(F)CN1  54
NC1(CF)CN1  56